Calculated reaction path (electronic energies, gas phase; machine-learned potential, ±0.6 kcal/mol)

C[C@H]1NC[C@@]1(O)Cl → CC1NCC1=O.Cl (loss of hydrogen chloride)

Start (Å)
C -1.019 0.275 1.580
C 0.173 0.233 0.665
N 0.860 -1.084 0.497
C 1.068 -0.775 -0.948
C 0.032 0.358 -0.860
O 0.302 1.611 -1.363
Cl -1.569 -0.227 -1.462
H -0.702 0.087 2.605
H -1.755 -0.474 1.296
H -1.493 1.255 1.541
H 0.919 0.971 0.968
H 0.154 -1.809 0.566
H 0.869 -1.587 -1.642
H 2.065 -0.366 -1.107
H 0.215 1.590 -2.320

Saddle point (Å), 35.1 kcal/mol above the start
C -1.045 0.144 1.415
C 0.349 0.376 0.846
N 1.172 -0.853 0.635
C 0.962 -0.792 -0.844
C 0.345 0.564 -0.630
O 0.325 1.658 -1.266
Cl -1.553 0.058 -2.367
H -0.951 -0.225 2.434
H -1.588 -0.577 0.806
H -1.607 1.075 1.425
H 0.870 1.168 1.385
H 0.717 -1.664 1.037
H 0.292 -1.532 -1.265
H 1.884 -0.737 -1.424
H -0.055 1.393 -2.171

Product (Å), +1.9 kcal/mol from the start
C -0.784 0.351 1.848
C 0.445 0.396 0.963
N 1.076 -0.914 0.628
C 0.686 -0.824 -0.806
C 0.147 0.571 -0.521
O -0.342 1.449 -1.181
Cl -0.544 0.113 -4.004
H -0.515 -0.012 2.839
H -1.541 -0.312 1.430
H -1.214 1.345 1.950
H 1.173 1.114 1.343
H 0.619 -1.682 1.101
H -0.085 -1.518 -1.141
H 1.524 -0.862 -1.500
H -0.523 0.843 -2.934

Changing bonds at start, saddle and product (Å; atoms numbered as listed): C5–Cl7 1.81, 2.62, 3.58; O6–H15 0.96, 1.02, 1.86; Cl7–H15 2.69, 2.02, 1.30


O=S(=O)(OCOC(F)(F)F)c1ccccc1 → O=S1(O)=C2C=CC=CC2C(OC(F)(F)F)O1

Start (Å)
C 0.504 -0.118 -1.458
C -0.277 -0.881 -2.319
C -0.586 -2.198 -1.997
C -0.106 -2.768 -0.821
C 0.681 -2.023 0.043
C 0.968 -0.700 -0.286
S 1.931 0.252 0.824
O 2.975 -0.549 1.350
O 2.170 1.534 0.255
O 0.945 0.449 2.082
C 0.018 1.496 2.049
O -1.122 1.044 1.320
C -1.774 1.988 0.624
F -1.006 2.562 -0.306
F -2.220 2.974 1.411
F -2.803 1.424 0.027
H 0.752 0.909 -1.682
H -0.644 -0.446 -3.237
H -1.203 -2.783 -2.664
H -0.345 -3.794 -0.579
H 1.070 -2.448 0.957
H 0.445 2.378 1.577
H -0.266 1.675 3.080

Saddle point (Å), 96.0 kcal/mol above the start
C 0.731 0.332 -1.051
C -0.329 -0.179 -1.845
C -0.675 -1.504 -1.783
C 0.026 -2.422 -0.964
C 1.061 -1.978 -0.188
C 1.467 -0.623 -0.287
S 2.063 0.078 1.099
O 2.860 -0.667 1.987
O 2.785 1.398 0.680
O 0.796 0.645 1.846
C -0.133 1.273 0.928
O -1.298 0.449 1.022
C -2.461 1.092 0.933
F -2.564 1.821 -0.190
F -2.668 1.942 1.948
F -3.437 0.202 0.937
H 1.174 1.272 -1.328
H -0.869 0.496 -2.491
H -1.497 -1.862 -2.388
H -0.265 -3.461 -0.943
H 1.582 -2.635 0.494
H 2.101 2.061 0.474
H -0.340 2.251 1.364

Product (Å), +59.9 kcal/mol from the start
C 0.277 0.427 -0.894
C -0.662 -0.347 -1.773
C -0.475 -1.651 -2.031
C 0.587 -2.442 -1.423
C 1.362 -1.900 -0.463
C 1.172 -0.515 -0.119
S 1.605 0.176 1.251
O 1.704 -0.528 2.487
O 2.957 1.033 1.182
O 0.601 1.423 1.236
C -0.394 1.253 0.212
O -1.493 0.547 0.728
C -2.443 1.289 1.334
F -3.036 2.127 0.476
F -1.962 2.032 2.327
F -3.353 0.470 1.814
H 0.846 1.146 -1.500
H -1.479 0.193 -2.235
H -1.159 -2.150 -2.704
H 0.709 -3.475 -1.709
H 2.104 -2.482 0.064
H 3.321 1.091 2.075
H -0.679 2.260 -0.082

Bond lengths, start to saddle to product (Å; atoms in order): C11–H22 1.09, 2.41, 4.16; C1–C11 3.89, 2.36, 1.53; O9–H22 2.33, 0.97, 0.97


CO/C=C/OC(C)N → CC=N.COCC=O

Start (Å)
C 3.498 0.142 0.117
O 2.484 0.960 -0.437
C 1.231 0.423 -0.258
C 0.278 1.179 0.293
O -1.028 0.875 0.491
C -1.472 -0.414 0.029
C -2.801 -0.651 0.700
N -1.600 -0.507 -1.395
H 3.386 0.067 1.202
H 4.448 0.608 -0.123
H 3.468 -0.863 -0.312
H 1.099 -0.593 -0.612
H 0.518 2.181 0.620
H -0.737 -1.153 0.360
H -3.514 0.108 0.381
H -2.693 -0.589 1.780
H -3.182 -1.631 0.428
H -0.732 -0.281 -1.861
H -2.301 0.147 -1.721

Saddle point (Å), 36.6 kcal/mol above the start
C 3.407 0.690 -0.052
O 2.165 0.757 -0.729
C 1.210 -0.071 -0.152
C 0.400 0.445 0.873
O -0.530 -0.198 1.417
C -1.822 -0.899 -0.301
C -3.115 -0.381 0.214
N -1.167 -0.379 -1.298
H 3.310 1.059 0.973
H 4.109 1.313 -0.600
H 3.780 -0.337 -0.021
H 1.446 -1.137 -0.147
H 0.491 1.531 1.046
H -1.482 -1.863 0.049
H -3.238 0.672 -0.031
H -3.154 -0.505 1.292
H -3.939 -0.944 -0.230
H 0.002 -0.280 -1.048
H -1.523 0.534 -1.571

Product (Å), +4.6 kcal/mol from the start
C 3.522 0.516 0.408
O 2.516 0.647 -0.574
C 1.386 -0.130 -0.265
C 0.577 0.486 0.853
O -0.230 -0.120 1.516
C -2.180 -0.798 -0.772
C -3.332 -0.335 0.061
N -1.680 -0.215 -1.786
H 3.164 0.820 1.397
H 4.344 1.162 0.116
H 3.874 -0.517 0.469
H 1.650 -1.158 -0.001
H 0.751 1.568 1.003
H -1.708 -1.727 -0.457
H -3.759 0.584 -0.334
H -2.989 -0.164 1.081
H -4.106 -1.102 0.100
H 0.743 -0.152 -1.148
H -2.195 0.643 -1.987

Changing bonds at start, saddle and product (Å; atoms numbered as listed): O5–C6 1.44, 2.26, 3.08; N8–H18 1.01, 1.20, 2.51; C3–H18 2.63, 1.52, 1.09